Easiest reactions found, calculated (gas phase, no zero-point energy; relative to the pair in contact; products in contact; ±0.6 kcal/mol)

reactant: COOCN(C)C.C[S-]
product: CSOCN(C)C.C[O-]
barrier: 14.4 kcal/mol
reaction energy: -22.5 kcal/mol

reactant: COOCCN.[NH4+]
product: C=O.C=[NH2+].CO.N
barrier: 20.9 kcal/mol
reaction energy: -48.0 kcal/mol